Computed reactant, transition state and product (gas phase, electronic energies; machine-learned potential, ±0.6 kcal/mol)

CB1CC(C)C1=C=O → C=CC.CB=C=C=O (retro-[2+2] cycloaddition)

Reactant (Å):
C -2.458 -0.595 0.725
B -1.001 -0.144 0.407
C 0.320 0.128 1.254
C 0.997 0.632 -0.059
C 2.252 -0.100 -0.487
C -0.274 0.300 -0.864
C -0.575 0.380 -2.139
O -0.868 0.433 -3.258
H -3.000 0.267 1.126
H -3.010 -0.947 -0.145
H -2.489 -1.361 1.501
H 0.274 0.860 2.060
H 0.800 -0.773 1.646
H 1.175 1.708 -0.033
H 2.073 -1.175 -0.519
H 2.579 0.219 -1.477
H 3.062 0.092 0.218

Transition state (Å), 38.1 kcal/mol above it:
C -2.245 0.129 0.834
B -0.883 -0.408 0.245
C 0.405 -0.370 1.331
C 0.820 0.536 0.323
C 2.021 0.297 -0.525
C -0.551 -0.647 -1.142
C -0.332 -0.707 -2.398
O -0.073 -0.757 -3.548
H -2.158 1.188 1.092
H -3.057 0.031 0.116
H -2.526 -0.390 1.752
H 0.015 0.032 2.256
H 0.972 -1.288 1.409
H 0.432 1.548 0.351
H 2.182 -0.766 -0.677
H 1.960 0.797 -1.487
H 2.877 0.701 0.027

Product (Å), at +21.8 kcal/mol:
C -2.519 0.174 0.294
B -1.624 -0.453 -0.771
C 0.743 -0.227 1.771
C 1.192 0.802 1.054
C 1.973 0.675 -0.213
C -0.858 -1.008 -1.735
C -0.080 -1.508 -2.622
O 0.627 -1.961 -3.427
H -2.146 1.159 0.570
H -3.541 0.278 -0.069
H -2.533 -0.442 1.193
H 0.190 -0.076 2.688
H 0.924 -1.248 1.458
H 0.989 1.810 1.403
H 2.138 -0.370 -0.467
H 1.444 1.144 -1.044
H 2.939 1.171 -0.123

Changing bonds at start, saddle and product (Å; atoms numbered as listed): B2–C3 1.59, 1.69, 3.48; C4–C6 1.54, 2.33, 3.91